Isomers by computed energy, kcal/mol (gas phase, no zero-point energy; best shapes found; machine-learned potential, ±0.6 kcal/mol)

CC1=CNCC(C)=C1C  0.0
C=C1CNCC(C)=C1C  4.0
C=C(C)/C(C)=C(/C)C=N  12.8
CC1=C(C)C2(C)CN2C1  14.0
C=C1CNC[C@H]2C[C@@]12C  17.0
C=C/C(C)=C(/C)CN=C  25.0